Calculated reactions, lowest barriers found (electronic energies, gas phase; relative to separate molecules; ±0.04 eV)

**C=C1SPS1.Cc1nc(=O)o[nH]1**
  CC(=S)SPOc1nc(C)no1   Ea = 0.77 eV; ΔE = -1.12 eV
  CC12N=C(OCC13SPS3)ON2   Ea = 2.98 eV; ΔE = +2.37 eV  ([4+2] cycloaddition)